Isomers, calculated energies in eV (gas phase, electronic energies; best shapes found; ±0.03 eV)

O=C1CC2=CCNCC2O1  0.00
C=NCC1OC(=O)CC1=C  0.67
C=NCCC1=COC(=O)C1  0.70
C=N/C=C\C(=C)CC(=O)O  0.76
C=NC/C=C1\COC(=O)C1  0.85

CS(=O)(=O)C(CN)CCCO  0.00
C=S(=O)(O)C(CN)CCCO  1.75
CS(=O)(O)=C(CN)CCCO  1.86
CS(=O)(=CCN)OCCCO  2.34

C[C@@H]([SiH3])[C@H]1C=CC(=O)N1  0.00
C[C@H]1[SiH2]C(=C=O)C[C@H]1N  0.28
C[C@@H]([SiH3])[C@H](N)C=C=C=O  2.18
CC([SiH3])/C(N)=C\C#CO  2.49

C[Si](C)(C)C1C=CCC1  0.00
C=CC/C=C/[Si](C)(C)C  0.73
C=C[C@@H]1C[C@H]1[Si](C)(C)C  0.95
C[Si](C)(C)CC1C=CC1  1.10